Isomers by computed energy, kcal/mol (electronic energies, gas phase; best shapes found; ±0.6 kcal/mol)

| isomer | energy |
|---|---|
| CC=C=C(C#N)CCC | 0.0 |
| CC#CC(=C=N)CCC | 23.9 |
| CC#CC1(CCC)C=N1 | 41.5 |

| isomer | energy |
|---|---|
| CP1CC(O)(Cl)CC1=O | 0.0 |
| CP(C)/C(O)=C/C(=O)Cl | 0.5 |
| CP(C)C(=O)CC(=O)Cl | 3.6 |
| CP(C)C(=O)/C=C(\O)Cl | 7.4 |

| isomer | energy |
|---|---|
| COC#CC(C)O[SiH2]N | 0.0 |
| CO[C][C@H]1[SiH2]NO[C@@H]1C | 74.8 |
| COC#CC(C)ON[SiH3] | 81.5 |

| isomer | energy |
|---|---|
| C/C=C\C1[BH2-][NH2+]1 | 0.0 |
| BC(C=C)CN | 14.0 |
| BC(N)CC=C | 16.4 |
| [BH3-]C(C=C)C=[NH2+] | 23.8 |